Computed barriers and reaction energies (electronic energies, gas phase; relative to separate molecules; products in contact; ±4 kJ/mol)

CC(=O)[NH:1]C1=CC(=O)NC1=O.C[S+](C)[CH2-:2]>>C/C([O-])=[N:1]/C1=CC(=O)NC1=O.C[S+](C)[CH3:2]
broken N1–H3; formed H3–C2
barrier -9 kJ/mol   ΔE = -57 kJ/mol